Isomers, calculated energies in kcal/mol (gas phase, no zero-point energy; best shapes found; machine-learned potential, ±0.6 kcal/mol)

isomer,energy
C=C(C=O)OC(C)(C)Cl,0.0
CC(C)(Cl)O[C]/C=C\O,37.4
CC(C)(Cl)OC1=CC1O,38.5

isomer,energy
CC[SiH]1CCC=CO1,0.0
C[C@@H]1[SiH2]CC[C@@H]1C=O,29.1
C=C[SiH2]CCCC=O,43.7
CC1OC=CCC[SiH2]1,47.3
C/C=[SiH]/CCCC=O,63.3
C=CCOC(C)[SiH]=C,86.1